Easiest computed reactions found for C=C/C=C/CN, by partner (gas phase, electronic energies; relative to separate molecules; ±0.8 kcal/mol)

| partner | products | barrier (kcal/mol) | reaction energy (kcal/mol) |
|---|---|---|---|
| 1-methoxybutadiene | C=C[C@H]1[C@H](CN)CC=C[C@@H]1OC | 23.5 | -34.4 |
| pyrrole | NCC/C=C\Cc1ccc[nH]1 | 38.9 | -21.7 |
| formic acid | NC[C@H]1C=CC[C@@H](O)O1 | 34.3 | -11.6 |
| phenol | NC[C@H]1C=CC[C@@H]2C=CC=C(O)[C@@H]21 | 38.5 | -9.1 |
| hydrogen cyanide | NCC1C=CCC=N1 | 25.4 | -24.9 |
| 2-methoxybutadiene | COC1=CCCC(/C=C/CN)C1 | 25.6 | -39.9 |
| ammonia | C=C[CH-]C([NH3+])CN | 36.4 | +36.1 |